Substituent effects on [R]C=CC=C with silane (addition), calculated (electronic energies, gas phase; relative to separate molecules; closed-shell steps only; lowest routes found)

R = trimethylsilyl: C=C/C=C/[Si](C)(C)C.[SiH4] → C=CCC([SiH3])[Si](C)(C)C

| R | barrier (kJ/mol) | reaction energy (kJ/mol) |
|---|---|---|
| trimethylsilyl | 209 ± 3 | -108 ± 3 |
| propargyl | 232 ± 3 | -100 ± 2 |
| fluoro | 246 ± 9 | -93 ± 2 |
| 2-furyl | 263 ± 3 | -87 ± 3 |
| 2-oxopropyl | 267 ± 3 | -104 ± 3 |